Calculated reactions, lowest barriers found (gas phase, electronic energies; machine-learned potential, ±0.7 kcal/mol)

**O=C1C=CC([O-])(O)C=C1Oc1ccccc1**
1. O=C1C=CC([O-])=C(Oc2ccccc2)C1O; barrier 12.8 kcal/mol, ΔE -1.8 kcal/mol  ([1,2] shift of a group)